Calculated reactions (gas phase, no zero-point energy; from a machine-learned potential, ±2 kcal/mol)

{
 "reactant": "C#CN1CC=C=N1",
 "reactions_kcal_mol": [
  {
   "product": "C#CN1CC1C#N",
   "barrier": 10.1,
   "type": "[1,3] shift of a group"
  }
 ]
}